Loss of acetone, calculated (electronic energies, gas phase; closed-shell steps only; from a machine-learned potential)

(barrier; kcal/mol)
- C=C(C)OC(C)(O)CN → CC(=O)CN.CC(C)=O: 27.6 ± 0.6
- C=C=C(F)C(C)(C)O → CC#CF.CC(C)=O: 53.2 ± 0.6
- C/C=C1\CNOC(C)(C)O1 → CC(C)=O.CC1NCC1=O: 56.6 ± 2.1
- C/C=C1\CNOC(C)(C)O1 → C/C=C1/OC1N.CC(C)=O: 74.1 ± 0.7